Easiest reactions found, calculated (gas phase, no zero-point energy; products apart; closed-shell steps only)

reaction, barrier, reaction energy (kJ/mol)
CC(=O)NCC(=O)OC(=O)CCO -> CC(=O)NCC(=O)O.O=C=CCO | 178 ± 4 | +113 ± 4
CC(=O)NCC(=O)OC(=O)CCO -> C.O=C=NCC(=O)OC(=O)CCO | 379 ± 4 | +82 ± 4
COc1ccc(CC(=O)OC(=O)CBr)cc1 -> COc1ccc(/C=C(/O)OC(=O)CBr)cc1 | 313 ± 5 | +63 ± 5
COc1ccc(CC(=O)OC(=O)CBr)cc1 -> COC1=CC/C(=C\C(=O)OC(=O)CBr)C=C1 | 379 ± 5 | +102 ± 5
COc1ccc(CC(=O)OC(=O)CBr)cc1 -> C=O.O=C(CBr)OC(=O)Cc1ccccc1 | 455 ± 5 | +56 ± 5
CC(=O)OC(=O)CS -> CC(=O)O.O=C=CS | 162 ± 2 | +104 ± 2
CC(=O)OC(=O)CS -> CC(=O)OC1(O)CS1 | 164 ± 2 | +55 ± 2
CC(=O)OC(=O)CS -> C=C=O.O=C(O)CS | 165 ± 2 | +112 ± 2
CC(=O)OC(=O)CS -> CC1(O)OC(=O)CS1 | 173 ± 2 | -8 ± 2
CC(=O)OC(=O)CS -> CC(=O)SCC(=O)O | 178 ± 2 | -36 ± 2
CC(=O)OC(=O)CS -> CC(=O)O.O=C1CS1 | 190 ± 2 | +98 ± 2
CC(C)(C)CC(=O)OC(=O)CCl -> CC(C)(C)C=C=O.O=C(O)CCl | 158 ± 4 | +109 ± 4
CC(C)(C)CC(=O)OC(=O)CCl -> CC(C)(C)CC(=O)O.O=C=CCl | 159 ± 4 | +127 ± 4
CC(C)(C)CC(=O)OC(=O)CCl -> C=C(C)C.C=C(O)OC(=O)CCl | 280 ± 4 | +181 ± 4
CCC(=O)OC(=O)CCCl -> CC=C=O.O=C(O)CCCl | 168 ± 3 | +112 ± 3
CCC(=O)OC(=O)CCCl -> C=CC(=O)OC(=O)CC.Cl | 255 ± 3 | +78 ± 3
CCC(=O)OC(=O)CCCl -> C/C=C(/O)OC(=O)CCCl | 321 ± 3 | +70 ± 3
CC(=O)CCC(=O)OC(=O)CP(C)C -> CP(C)CC(=O)OC1=CCC(C)(O)O1 | 199 ± 4 | +72 ± 4
CC(=O)CCC(=O)OC(=O)CP(C)C -> C=C1CCC(O)(OC(=O)CP(C)C)O1 | 239 ± 4 | +42 ± 4
CC(=O)CCC(=O)OC(=O)CP(C)C -> C=C(O)CCC(=O)OC(=O)CP(C)C | 305 ± 4 | +60 ± 4
O=C(C[SiH3])OC(=O)CBr -> C=C=O.O=C(CBr)O[SiH3] | 144 ± 3 | +25 ± 3
O=C(C[SiH3])OC(=O)CBr -> O=C(O)C[SiH3].O=C=CBr | 161 ± 3 | +125 ± 3
O=C(C[SiH3])OC(=O)CBr -> O=C1C[SiH2]OC(CBr)O1 | 177 ± 3 | -120 ± 3
O=C(C[SiH3])OC(=O)CBr -> O=C(CBr)O/C(O)=C/[SiH3] | 296 ± 3 | +74 ± 3
NC(=O)CC(=O)OC(=O)CCF -> N=C(O)CC(=O)OC(=O)CCF | 207 ± 4 | +57 ± 4
NC(=O)CC(=O)OC(=O)CCF -> C=C(O)OC(=O)CCF.N=C=O | 212 ± 4 | +136 ± 4
NC(=O)CC(=O)OC(=O)CCF -> N/C(O)=C\C(=O)OC(=O)CCF | 230 ± 4 | +36 ± 4
NC(=O)CC(=O)OC(=O)CCF -> C=CC(=O)OC(=O)CC(N)=O.F | 246 ± 4 | +50 ± 4
NC(=O)CC(=O)OC(=O)CCF -> NC(=O)/C=C(/O)OC(=O)CCF | 290 ± 4 | +64 ± 4
NC(=O)CC(=O)OC(=O)CCF -> CC(=O)OC(=O)CCF.N=C=O | 359 ± 4 | +61 ± 4
O=C(CCCl)OC(=O)CC1CC1 -> O=C(O)CC1CC1.O=C=CCCl | 158 ± 4 | +111 ± 4
O=C(CCCl)OC(=O)CC1CC1 -> O=C(O)CCCl.O=C=CC1CC1 | 166 ± 4 | +106 ± 4
O=C(CCCl)OC(=O)CC1CC1 -> C=CC(=O)OC(=O)CC1CC1.Cl | 256 ± 4 | +79 ± 4
O=C(CCCl)OC(=O)CC1CC1 -> C1=CC1.C=C(O)OC(=O)CCCl | 355 ± 4 | +294 ± 4
N#CCC(=O)OC(=O)C[SiH3] -> N#CCC(=O)O.O=C=C[SiH3] | 136 ± 3 | +72 ± 3
N#CCC(=O)OC(=O)C[SiH3] -> N#C/C=C(/O)OC(=O)C[SiH3] | 281 ± 3 | +37 ± 3
N#CCC(=O)OC(=O)C[SiH3] -> N#C/C=C(\O)OC(=O)C[SiH3] | 295 ± 3 | +49 ± 3
C#CCCC(=O)OC(=O)CC(N)=O -> C#CCC=C=O.NC(=O)CC(=O)O | 179 ± 4 | +113 ± 4
C#CCCC(=O)OC(=O)CC(N)=O -> C#CCCC(=O)OC(=O)CC(=N)O | 200 ± 4 | +57 ± 4
C#CCCC(=O)OC(=O)CC(N)=O -> C=C=COC(=C)OC(=O)CC(N)=O | 241 ± 4 | +130 ± 4
C#CCCC(=O)OC(=O)CC(N)=O -> C#CCCC(=O)OC1(O)CC(=N)O1 | 284 ± 4 | +113 ± 4
C#CCCC(=O)OC(=O)CC(N)=O -> NC(=O)CC(=O)OC1(O)C=C=CC1 | 389 ± 4 | +189 ± 4
C#CCCC(=O)OC(=O)CC(N)=O -> NC(=O)CC(=O)OC1=CCC=CO1 | 414 ± 4 | -38 ± 4
CC(=O)OC(=O)CC(F)(F)F -> CC(=O)O.O=C=CC(F)(F)F | 154 ± 3 | +104 ± 3
CC(=O)OC(=O)CC(F)(F)F -> C=C=O.O=C(O)CC(F)(F)F | 160 ± 3 | +105 ± 3
CC(=O)OC(=O)CC(F)(F)F -> CC(=O)O/C(O)=C\C(F)(F)F | 294 ± 3 | +70 ± 3
CC(=O)OC(=O)CC(F)(F)F -> CC(=O)OC(=O)C=C(F)F.F | 300 ± 3 | +125 ± 3
CC(=O)OC(=O)CC(F)(F)F -> CC(=O)CC(F)(F)F.O=C=O | 300 ± 3 | -38 ± 3
CC(=O)OC(=O)CC(F)(F)F -> C=C(O)OC(=O)CC(F)(F)F | 322 ± 3 | +81 ± 3